[R]CS with furan (addition): calculated barriers against R (gas phase, no zero-point energy; relative to separate molecules; lowest routes found; ±0.7 kcal/mol)

R = 2-oxopropyl: CC(=O)CCS.c1ccoc1 → CC(=O)CCSC1C=CCO1

| R | barrier relative to R = H (kcal/mol) | reaction energy (kcal/mol) |
|---|---|---|
| methylsulfinyl | -4.7 | -4.2 |
| chloro | -4.6 | -5.3 |
| trimethylsilyl | -1.2 | -4.6 |
| 2-oxopropyl | -0.2 | -3.2 |
| H | 0.0 | -3.9 |
| dimethylphosphino | +0.2 | -4.4 |
| isopropyl | +0.3 | -3.0 |
| ethyl | +1.3 | -3.4 |
(R = H: 38.8 kcal/mol)